Computed activation energies (electronic energies, gas phase; machine-learned potential, ±0.7 kcal/mol)

product, barrier (kcal/mol)

From CN=C=C(O)COCNC
C=C(O)/C(=N/C)NC.C=O	39.7  (loss of formaldehyde)
C=C(O)/C=N/C.CNC=O	50.4
C=NC.CN=C=C(O)CO	57.3
C/N=C/C(=O)COCNC	58.2  ([1,3] hydrogen shift)
CN=C=C=COCNC.O	89.8  (loss of water)
CN=C=C=O.CNCOC	119.2